[1,3] hydrogen shift: 6 computed examples (gas phase, no zero-point energy; closed-shell steps only; ±0.03 eV)

(reaction energy; eV)
O/N=C(/S)COc1ccccc1 → ONC(=S)COc1ccccc1: -0.30
O=C[SiH](Br)C1=C(S)NCO1 → O=C[Si@H](Br)[C@@H]1OCNC1=S: -0.66
CC(=O)NC/C(=N\O)C(C)C → C/C(O)=N\C/C(=N\O)C(C)C: 0.65
C=C(N)N=C=C(C)S → CC(=N)N=C=C(C)S: -0.23
NC/C(=N/O)C(=O)O → N/C=C(/NO)C(=O)O: -0.06
O=C(O)C/C(CF)=N/O → O/N=C(/C=C(O)O)CF: 0.58